Calculated reactions, lowest barriers found (gas phase, electronic energies; reactants and products apart; machine-learned potential)

reaction, reaction energy, barrier (kJ/mol)
N.O=C[N+](=O)[O-] -> NC=O.O=NO | -92 ± 2 | 23 ± 2
C1=CCC=C1.O=Cc1ccc(C(F)(F)F)cc1 -> O=C[C@@]12C=CC(C(F)(F)F)=C[C@@H]1[C@H]1C=C[C@@H]2C1 | +21 ± 5 | 107 ± 5
C1=CCC=C1.O=Cc1ccc(C(F)(F)F)cc1 -> O=C[C@H]1C=C[C@@](C2=CC=CC2)(C(F)(F)F)C=C1 | +52 ± 5 | 220 ± 5
C#CCC=O.Oc1ccccc1 -> C=C(CC=O)C1C=CC=CC1=O | -84 ± 2 | 139 ± 2
C#CCC=O.Oc1ccccc1 -> O=CCC1=C[C@H]2C=C[C@]1(O)C=C2 | -28 ± 2 | 150 ± 2
C#CCC=O.Oc1ccccc1 -> O=CC/C=C/C1C=CC=CC1=O | -75 ± 2 | 154 ± 2
C#CCC=O.Oc1ccccc1 -> O=CC=C=C[C@@H]1C=CC=C[C@H]1O | +32 ± 2 | 211 ± 2
C#CCC=O.Oc1ccccc1 -> O=CCC#CC1(O)C=CCC=C1 | +55 ± 2 | 235 ± 2